Loss of water, calculated (gas phase, no zero-point energy; products apart; closed-shell steps only; from a machine-learned potential)

(reaction energy, barrier; kJ/mol)
- C#CCNC(O)(F)CC → C#CC/N=C(/F)CC.O: 68 ± 3, 271 ± 3
- CC1CSC(=O)CN1O → CC1=NCC(=O)SC1.O: -114 ± 3, 249 ± 3
- CCC(=O)CCCO → C=CCC(=O)CC.O: 59 ± 1, 309 ± 1
- CCPC(C)(O)CCO → C=CC(C)(O)PCC.O: 54 ± 3, 298 ± 3
- CC(F)N(C)O → C=NC(C)F.O: -90 ± 2, 262 ± 2
- C=CCC#CC(C)O → C=CC=C=C=CC.O: 59 ± 1, 282 ± 1
- C=CCCC(C)O → C=CCCC=C.O: 67 ± 1, 294 ± 1